Substituent effects on [R]CN=C=S with acetic acid (addition), computed (gas phase, electronic energies; relative to separate molecules; lowest routes found; from a machine-learned potential, ±3 kJ/mol)

R = mercapto: CC(=O)O.S=C=NCS → C=C(O)O/C(S)=N\CS

barrier, kJ/mol
CC(=O)O.S=C=NCS → C=C(O)O/C(S)=N\CS: 189
CC(=O)O.S=C=NCCl → C=C(O)O/C(S)=N\CCl: 192
C=CCN=C=S.CC(=O)O → C=CC/N=C(/S)OC(=C)O: 205
CC(=O)O.CC(=O)OCN=C=S → C=C(O)O/C(S)=N\COC(C)=O: 215
CC(=O)O.S=C=NCC1CC1 → C=C(O)O/C(S)=N\CC1CC1: 220
CC(=O)O.OCCN=C=S → C=C(O)O/C(S)=N\CCO: 220